Calculated reactions, lowest barriers found (gas phase, no zero-point energy; relative to separate molecules; closed-shell steps only)

{
  "reactant": "C=CC(=C)C.NC(=O)C1CN1",
  "reactions_kj_mol": [
    {
      "product": "C=CC(=C)C[C@](N)(O)[C@@H]1CN1",
      "barrier": 196,
      "reaction_energy": 14,
      "error": 3,
      "type": "addition"
    },
    {
      "product": "CC(C)=CC[C@H]1N[C@H]1C(N)=O",
      "barrier": 258,
      "reaction_energy": -100,
      "error": 3,
      "type": "addition"
    },
    {
      "product": "C/C=C(/C)CC1(C(N)=O)CN1",
      "barrier": 259,
      "reaction_energy": -92,
      "error": 3,
      "type": "addition"
    },
    {
      "product": "C=CC(C)(C)NC(=O)C1CN1",
      "barrier": 268,
      "reaction_energy": -64,
      "error": 3,
      "type": "addition"
    },
    {
      "product": "C/C=C(\\C)CN1CC1C(N)=O",
      "barrier": 287,
      "reaction_energy": -75,
      "error": 3,
      "type": "addition"
    },
    {
      "product": "C=C[C@H](C)C[C@]1(C(N)=O)CN1",
      "barrier": 391,
      "reaction_energy": -87,
      "error": 4,
      "type": "addition"
    }
  ]
}

---

{
  "reactant": "C=CC(=C)C.COC(=O)C1CN1",
  "reactions_kj_mol": [
    {
      "product": "C=C(C)CCN1CC1C(=O)OC",
      "barrier": 225,
      "reaction_energy": -58,
      "error": 4,
      "type": "addition"
    },
    {
      "product": "C/C=C(/C)C[C@H]1N[C@@H]1C(=O)OC",
      "barrier": 248,
      "reaction_energy": -101,
      "error": 4,
      "type": "addition"
    },
    {
      "product": "C=CC(=C)CO[C@H](OC)[C@H]1CN1",
      "barrier": 265,
      "reaction_energy": 83,
      "error": 4,
      "type": "addition"
    }
  ]
}

---

{
  "reactant": "C=CC(=C)C.OC1CN1",
  "reactions_kj_mol": [
    {
      "product": "CC(C)=CCN1CC1O",
      "barrier": 165,
      "reaction_energy": -72,
      "error": 3,
      "type": "addition"
    },
    {
      "product": "CC(C)=CCC1(O)CN1",
      "barrier": 233,
      "reaction_energy": -110,
      "error": 3,
      "type": "addition"
    },
    {
      "product": "C=CC(C)(C)[C@H]1N[C@@H]1O",
      "barrier": 255,
      "reaction_energy": -90,
      "error": 9,
      "type": "addition"
    },
    {
      "product": "C=C[C@H](C)CO[C@@H]1CN1",
      "barrier": 258,
      "reaction_energy": -38,
      "error": 3,
      "type": "addition"
    },
    {
      "product": "C/C=C(/C)C[C@H]1N[C@@H]1O",
      "barrier": 268,
      "reaction_energy": -99,
      "error": 3,
      "type": "addition"
    }
  ]
}

---

{
  "reactant": "C=CC(=C)C.CS(=O)(=O)C1CN1",
  "reactions_kj_mol": [
    {
      "product": "C=CC(C)(C)CS(=O)(=O)C1CN1",
      "barrier": 254,
      "reaction_energy": -73,
      "error": 9,
      "type": "addition"
    },
    {
      "product": "C=CC(C)(C)OS(=C)(=O)C1CN1",
      "barrier": 265,
      "reaction_energy": 158,
      "error": 4,
      "type": "addition"
    }
  ]
}

---

{
  "reactant": "C1CC1C1CN1.C=CC(=C)C",
  "reactions_kj_mol": [
    {
      "product": "C/C=C(/C)CN1CC1C1CC1",
      "barrier": 171,
      "reaction_energy": -68,
      "error": 3,
      "type": "addition"
    },
    {
      "product": "C=C(C)CCN1CC1C1CC1",
      "barrier": 225,
      "reaction_energy": -65,
      "error": 3,
      "type": "addition"
    },
    {
      "product": "C/C=C(/C)CC1(C2CN2)CC1",
      "barrier": 244,
      "reaction_energy": -94,
      "error": 3,
      "type": "addition"
    },
    {
      "product": "CC(C)=CC[C@H]1N[C@H]1C1CC1",
      "barrier": 245,
      "reaction_energy": -97,
      "error": 3,
      "type": "addition"
    }
  ]
}

---

{
  "reactant": "CS.O=CC1CN1",
  "reactions_kj_mol": [
    {
      "product": "CS[C@H](O)[C@H]1CN1",
      "barrier": 153,
      "reaction_energy": -58,
      "error": 2,
      "type": "addition"
    },
    {
      "product": "C/N=C/C(O)SC",
      "barrier": 255,
      "reaction_energy": -109,
      "error": 2
    }
  ]
}